Computed reactions, easiest found (gas phase, no zero-point energy; products apart; closed-shell steps only; machine-learned potential)

reaction, reaction energy, barrier (kcal/mol)
O=C=C(F)C1CCC1 >> O=C1CCCC=C1F  -44.1 ± 0.6  57.1 ± 0.7
O=C=C(F)C1CCC1 >> C1=CCC1.OC#CF  69.0 ± 0.6  81.2 ± 0.6
O=C=C(F)C1CCC1 >> OC1=C(F)C12CCC2  35.8 ± 0.6  97.7 ± 0.8
C#CC(C)CN(S)CS >> C#CC(C)C[NH+](S)C[S-]  27.6 ± 0.6  38.0 ± 0.6
C#CC(C)CN(S)CS >> CC1CN(S)C[S+]2C[C-]12  30.7 ± 0.7  61.9 ± 2.1
CCC[C@H](N)[C@@H](O)OC >> CCCC(N)C=O.CO  15.0 ± 0.6  45.2 ± 0.6
CCC[C@H](N)[C@@H](O)OC >> CC/C=C/C(O)OC.N  17.4 ± 0.6  72.6 ± 0.7
CCC[C@H](N)[C@@H](O)OC >> CCCCN.COC=O  3.8 ± 0.6  87.9 ± 0.6